Calculated relative energies of isomers, kcal/mol (gas phase, electronic energies; best shapes found; from a machine-learned potential, ±0.4 kcal/mol)

C=C[C@H](O)[C@@H](C)OC(C)=O  0.0
C=C[C@H](OC(C)=O)[C@@H](C)O  1.2
CC(=O)OC1[C@@H](C)O[C@@H]1C  5.5
C=C[C@@H]1O[C@@](C)(O)O[C@@H]1C  7.2
C=C[C@H](OC(=C)O)[C@@H](C)O  28.4

---

COC1=CC(Cl)CC1  0.0
CCC=C=C(Cl)OC  39.8
CCC(Cl)C#COC  44.9
CC/C=C(/Cl)[C]OC  69.8